Lowest calculated barriers found (gas phase, no zero-point energy; relative to separate molecules; products apart, ions in contact)

reaction, barrier, reaction energy (kcal/mol)
F[C@H]1C(=S)[C@H]1F.NC(N)(Br)N=S >> NC(N)(Br)/N=S1/SC12C(F)C2F  -4.8 ± 2.2  -30.8 ± 2.2
C=C(N)/N=C\CN1CC1 >> C/C(N)=N\C=C/N1CC1  35.8 ± 0.6  -13.1 ± 0.6
C=C(N)/N=C\CN1CC1 >> C=C([NH3+])[N-]/C=C/N1CC1  47.7 ± 0.6  39.6 ± 0.6
C=C(N)/N=C\CN1CC1 >> NC1=N[CH-]C[N+]2(CC2)C1  49.0 ± 0.7  43.9 ± 0.7
C=C(N)/N=C\CN1CC1 >> C=C([NH-])/[NH+]=C\CN1CC1  52.9 ± 0.6  39.5 ± 0.6
C=C(N)/N=C\CN1CC1 >> C1=NC1.C=CNC(=C)N  61.9 ± 0.6  25.7 ± 0.6
CC1OCS1.O=C(P)C1=NC1=S >> CC1OC=[S+]1.O=C(P)C1N=C1[S-]  21.5 ± 0.9  -0.2 ± 0.9
C/[O+]=C/OCC(C)=O >> C/[O+]=C/OC(C)C=O  33.6 ± 0.3  4.9 ± 0.3
C/[O+]=C/OCC(C)=O >> CC1=[O+]C1.COC=O  37.1 ± 0.3  35.8 ± 0.3
C/[O+]=C/OCC(C)=O >> C/[O+]=C/O/C=C(\C)O  66.8 ± 0.3  11.7 ± 0.4
C=C(CO)N=O.SN1CCSC1 >> C=C(CO)N[O-].S=[N+]1CCSC1  19.4 ± 2.2  3.3 ± 2.2
C=C(CO)N=O.SN1CCSC1 >> C/C(CO)=N/[O-].S=[N+]1CCSC1  25.0 ± 2.2  3.8 ± 2.2
C=C(CO)N=O.SN1CCSC1 >> OC/C(CC1SCCN1S)=N/O  37.7 ± 2.2  -41.0 ± 0.8
C=C(CO)N=O.SN1CCSC1 >> O=N[C@H](CO)C[C@@H]1SCCN1S  67.3 ± 0.8  -21.7 ± 0.8
CCN1C=CO1.OP1CCCN1 >> CCN1OCC1P1(=O)CCCN1  34.2 ± 0.8  -40.3 ± 0.8
C=C[C@]1(Cl)CCC[C@@H]1N >> C=CC1=CCCC1N.Cl  46.4 ± 0.6  14.1 ± 0.6
C=C[C@]1(Cl)CCC[C@@H]1N >> C/C=C(\Cl)CCCC=N  46.6 ± 0.6  8.5 ± 0.6
C=C[C@]1(Cl)CCC[C@@H]1N >> C/C=C(/Cl)CC/C=C/N  59.2 ± 0.6  11.8 ± 0.6
C=C[C@]1(Cl)CCC[C@@H]1N >> C[C@@H]1N[C@H]2CCC[C@@]12Cl  69.0 ± 2.1  3.0 ± 0.6
C=C[C@]1(Cl)CCC[C@@H]1N >> C=CC1(Cl)C=CCC1.N  74.1 ± 0.7  14.7 ± 0.6
CC(=N)C1CC1.NCC=C=S >> CC(N)(C(=S)/C=C/N)C1CC1  39.6 ± 0.8  -31.7 ± 0.8
CC(=O)/C(C)=C(/C)CO >> C/C(O)=C(C)/C(C)=C/O  33.3 ± 0.4  6.3 ± 0.4
CC(=O)/C(C)=C(/C)CO >> C=C(CO)/C(C)=C(/C)O  62.2 ± 0.4  11.5 ± 0.4
CC(=O)/C(C)=C(/C)CO >> CC(=O)[C@H](C)[C@]1(C)CO1  67.0 ± 0.4  9.3 ± 0.4
CC(=O)/C(C)=C(/C)CO >> C.CC1=C(C)C(=O)OC1  67.5 ± 0.4  -14.3 ± 0.4
CC(=O)/C(C)=C(/C)CO >> C.CC(=C=O)/C(C)=C/O  82.2 ± 0.4  22.5 ± 0.4
CC(=O)/C(C)=C(/C)CO >> C=C(C)C(=C)C(C)=O.O  86.8 ± 0.4  12.0 ± 0.4
CC(=C=O)C(C)/C(F)=C/N >> CC#COC(N)/C(F)=C\C  49.6 ± 0.7  35.7 ± 0.7
C=C(C)OC(C)(CC)NC >> CC(C)=O.CC/C(C)=N/C  26.5 ± 0.7  -0.4 ± 0.7
C=C(C)OC(C)(CC)NC >> C=C(CC)NC.CC(C)=O  35.0 ± 0.7  2.8 ± 0.7
C=C(C)OC(C)(CC)NC >> C/C=C(/C)NC.CC(C)=O  37.9 ± 0.7  3.9 ± 0.7
C=C(C)OC(C)(CC)NC >> C=C=C.CCC(C)(O)NC  79.0 ± 0.7  31.5 ± 0.7
C=C(C)OC(C)(CC)NC >> CCC(C)=N.CCC(C)=O  81.7 ± 0.7  -7.7 ± 0.7
C=C=C1OC(=O)SNC1O >> CC#COC(=O)SNC=O  44.7 ± 0.7  2.8 ± 0.7
C=C=C1OC(=O)SNC1O >> C=C=C(C=O)OC(=O)SN  46.1 ± 0.7  -1.9 ± 0.7
C=C=C1OC(=O)SNC1O >> C=C=C1C=NSC(=O)O1.O  53.2 ± 0.7  4.2 ± 0.7
C=C=C1OC(=O)SNC1O >> C=C[C@]12OC(=O)SN1[C@@H]2O  68.0 ± 0.7  -9.0 ± 0.7
C=C=C1OC(=O)SNC1O >> C=C=C1O[C@]2(O)O[C@H]1NS2  73.7 ± 0.8  13.3 ± 0.7